Addition, calculated (gas phase, no zero-point energy; relative to the pair in contact; closed-shell steps only)

barrier, reaction energy in kJ/mol
C=C[O-].S=C=S>>O/C=C\S[C-]=S  238 ± 2  72 ± 2
CC(=O)[O-].S=C=S>>O=C(O)CC(=S)[S-]  224 ± 2  -99 ± 2
C=C[O-].S=C=S>>C=COC(=S)[S-]  5 ± 2  -91 ± 2
S=C=S.[CH2-]C#N>>N#CCS[C][S-]  12 ± 3  11 ± 3
S=C=S.[Cl-]>>S=C([S-])Cl  26 ± 1  12 ± 1
CC(=O)[O-].S=C=S>>CC(=O)OC(=S)[S-]  19 ± 2  -30 ± 2
O=N[O-].S=C=S>>O=NOC(=S)[S-]  36 ± 2  0 ± 2
S=C=S.[C-]#N>>N#CC(=S)[S-]  25 ± 2  -129 ± 1
S=C=S.[O-]O>>[O-][OH+]C(=S)[S-]  61 ± 2  35 ± 2
S=C=S.[CH2-]C#N>>C#C[N-]SC=S  203 ± 2  120 ± 2
S=C=S.[O-]O>>OOC(=S)[S-]  57 ± 2  -166 ± 2
S=C=S.[N-]=[N+]=[N-]>>[N-]=[N+]=NC(=S)[S-]  26 ± 2  -29 ± 2